[R]CC(=O)SCCF: computed barriers for 5 substituents R (gas phase, no zero-point energy; products apart; closed-shell steps only; lowest routes found; ±3 kJ/mol)

R = methoxycarbonyl: COC(=O)CC(=O)SCCF → COC(=O)C=C=O.FCCS

barrier, reaction energy (kJ/mol)
methoxycarbonyl: 274, +119
fluoromethyl: 284, +147
trifluoromethoxy: 287, +198
H: 289, +146
cyanomethyl: 293, +159